Easiest reactions found, calculated (gas phase, electronic energies; relative to separate molecules; closed-shell steps only; from a machine-learned potential, ±0.8 kcal/mol)

Start: C=CC(=C)OC.CC(=O)NC1CS1

| product | reaction energy (kcal/mol) | barrier (kcal/mol) |
|---|---|---|
| COC1=CC[C@@](C)(N[C@H]2CS2)OC1 | -8.9 | 48.7 |

Start: C1CS1.C=CC(=C)OC

| product | reaction energy (kcal/mol) | barrier (kcal/mol) |
|---|---|---|
| C/C=C(\CC1CS1)OC | -23.9 | 62.5 |